Computed activation energies (gas phase, electronic energies; relative to separate molecules; closed-shell steps only)

C=CCCSCCN

| product | barrier (kJ/mol) |
|---|---|
| C=CCCSC=C.N | 270 ± 2 |
| C=CC=C.NCCS | 318 ± 2 |
| NCCSCC1CC1 | 326 ± 9 |
| C[C@@H]1CCS[C@@H]1CN | 366 ± 2 |
| NC1CCCCSC1 | 389 ± 3 |
| NCC1CCCCS1 | 412 ± 3 |


C/N=C(\C)OC(C)NS

| product | barrier (kJ/mol) |
|---|---|
| C/C=N/S.CNC(C)=O | 98 ± 3 |
| C/C=[NH+]\[S-].C/N=C(\C)O | 165 ± 3 |
| C.C/C=[NH+]/[S-].CN=C=O | 302 ± 3 |
| C=C(NC)OC(C)NS | 378 ± 3 |


CCC1=C=C(C)C(=O)C[SiH]1O

| product | barrier (kJ/mol) |
|---|---|
| CCC#CC(C)C(=O)C[Si-]=[OH+] | 183 ± 3 |
| CC#C/C(CC)=[Si](/O)CC=O | 349 ± 3 |


FC1=COC=C(P)S1

| product | barrier (kJ/mol) |
|---|---|
| C#CP.O=CC(F)=S | 242 ± 2 |
| FC1=COC=C([PH-])[SH+]1 | 261 ± 2 |
| F[C@@H]1SC(=P)[C@@H]2O[C@H]12 | 305 ± 2 |
| FC1=[S+]C([PH-])=COC1 | 307 ± 2 |


CCN(C)/N=C\F

| product | barrier (kJ/mol) |
|---|---|
| F.[C-]#[N+]N(C)CC | 224 ± 2 |
| C/N=N/CF.C=C | 243 ± 2 |


C=C1BC(O)=C1.SC#CC1CC1

| product | barrier (kJ/mol) |
|---|---|
| CC1=CC(=[OH+])[BH-]1C(=C=S)C1CC1 | -2 ± 4 |
| C=C1BC(O)(C(=C=S)C2CC2)C1 | 16 ± 4 |
| C=C1CC(=[OH+])[BH-]1C(S)=C=C1CC1 | 104 ± 4 |